[1,3] shift of a group: 16 computed examples (gas phase, no zero-point energy; closed-shell steps only)

reaction energy, barrier in kcal/mol
C=C/C(C(=O)C(=O)Cl)=C1/CO1 → C=CC1(C(=O)C(=O)Cl)CC1=O: -3.9 ± 0.8, 27.7 ± 2.1
C=C(C)C(Cl)(Cl)OCC → CCO/C(Cl)=C(\C)CCl: -0.5 ± 0.6, 38.0 ± 0.6
C/C=C(\C=N)ONC → CNC(C)C(=O)C=N: -42.9 ± 0.6, 39.2 ± 2.1
C#CC(C)=C=NCPCC → C#CC(C)(C#N)CPCC: -25.3 ± 0.7, 45.7 ± 2.1
C/C=C(/NP(C)N)C(C)N → C[C@@H](N)C(=N)[C@H](C)P(C)N: 3.2 ± 0.7, 50.1 ± 0.8
CC(C#N)B(O)O → CC=C=NB(O)O: 12.3 ± 0.5, 51.4 ± 0.5
C[Si](C)(C)C(C#N)CN → C[Si](C)(C)N=C=CCN: 10.8 ± 0.6, 53.4 ± 0.7
CC1SCOC1=S → C/C=C1/OCSS1: 9.2 ± 0.5, 59.6 ± 2.1
C/C=C(/Br)C(F)=S → CC(F)C(Br)=C=S: 7.1 ± 0.5, 60.3 ± 0.5
CC1(C)COCC=C1CO → C=C1C(O)COCC1(C)C: -0.8 ± 0.4, 67.6 ± 0.4
CCNC=O → CCOC=N: 15.0 ± 0.3, 70.7 ± 0.4
CC(C#N)CN → CC=C=NCN: 29.2 ± 0.4, 71.9 ± 0.5
CC(Cl)C#N → CC=C=NCl: 47.3 ± 0.3, 72.0 ± 2.0
COC=C=C(C)CO → C=C(C)/C(O)=C/OC: -20.7 ± 0.3, 72.3 ± 0.3
CO/C(C)=C(\C=N)OC → COC(C)(C=N)C(C)=O: -21.1 ± 0.6, 73.3 ± 0.7
N#CC(F)CCl → FN=C=CCCl: 67.2 ± 0.4, 97.0 ± 2.0